Computed reactions, easiest found (electronic energies, gas phase; reactants and products apart; closed-shell steps only)

# C=C/C(=C/C=N)N=C
- C=CC1=NCNC=C1: Ea = 123 ± 2 kJ/mol, ΔE = -72 ± 2 kJ/mol  (ring closure (ring of 6))
- C=C/C(C=C=N)=N/C: Ea = 150 ± 2 kJ/mol, ΔE = +28 ± 2 kJ/mol  ([1,5] hydrogen shift)

---

# C[C@H]1N2CC[C@@]1(C)NC2
- CCN1CN=C(C)C1C: Ea = 404 ± 3 kJ/mol, ΔE = -4 ± 3 kJ/mol
- C/C=N/CC/C(C)=N\C: Ea = 427 ± 3 kJ/mol, ΔE = +54 ± 3 kJ/mol

---

# C=C=C(C(=O)N=O)C(C)CC
- CCC(C)C#CCON=C=O: Ea = 142 ± 9 kJ/mol, ΔE = -12 ± 9 kJ/mol  ([3,3] sigmatropic shift)
- C#C/C(=C(/[O-])[NH+]=O)C(C)CC: Ea = 225 ± 9 kJ/mol, ΔE = +57 ± 9 kJ/mol  ([1,5] hydrogen shift)

---

# C=C[C@H](CC)[C@@H](N=C)OC
- C=CC(/C=N/C)CC.C=O: Ea = 189 ± 3 kJ/mol, ΔE = +40 ± 3 kJ/mol  (loss of formaldehyde)

---

# CNOCC(S)C#CO
- C=N.OC#CC(S)CO: Ea = 243 ± 3 kJ/mol, ΔE = -84 ± 3 kJ/mol
- CNOCC(S)C=C=O: Ea = 257 ± 3 kJ/mol, ΔE = -136 ± 3 kJ/mol

---

# ClP1CN1.O=C(Br)PNO
- O=C(NCP(Cl)Br)PNO: Ea = 80 ± 3 kJ/mol, ΔE = -183 ± 3 kJ/mol
- ONPC(O)(Br)N1CP1Cl: Ea = 174 ± 3 kJ/mol, ΔE = -44 ± 3 kJ/mol  (addition)

---

# CC/C(C)=C(C)\C=N\C
- C/C=C(C)/C(C)=C\NC: Ea = 142 ± 3 kJ/mol, ΔE = +21 ± 3 kJ/mol  ([1,5] hydrogen shift)
- C/C=C(C)\C(C)=C/NC: Ea = 144 ± 3 kJ/mol, ΔE = +15 ± 3 kJ/mol  ([1,5] hydrogen shift)
- CN/C=C(/C)C1(C)CC1: Ea = 248 ± 3 kJ/mol, ΔE = +54 ± 3 kJ/mol

---

# C=CCC(C)=C=NC
- C=C1CC(C)/C1=N\C: Ea = 230 ± 3 kJ/mol, ΔE = -29 ± 2 kJ/mol
- C/N=C1\CCC=C1C: Ea = 274 ± 2 kJ/mol, ΔE = -143 ± 2 kJ/mol